Easiest reactions found, calculated (gas phase, no zero-point energy; relative to separate molecules; products apart, ions in contact; closed-shell steps only)

# CC1(C)CSP1.O=NC1=NC1
- CC1(C)CSP1N1CC1N=O: barrier 77 ± 3 kJ/mol   ΔE -193 ± 3 kJ/mol  (addition)
- CC1(CN2C/C2=N/O)CSP1: barrier 165 ± 9 kJ/mol   ΔE -155 ± 3 kJ/mol  (addition)


# CN=C=C([O-])[N+]#CC=N
- CN=C=C=O.N#CC=N: barrier 18 ± 9 kJ/mol   ΔE -73 ± 9 kJ/mol  (dissociation)


# CCC(N)(Br)C(C)=N
- CCC(=[NH2+])C(C)=N.[Br-]: barrier 80 ± 2 kJ/mol   ΔE 42 ± 2 kJ/mol  (dissociation)
- C=C(N)C(N)(Br)CC: barrier 293 ± 2 kJ/mol   ΔE 17 ± 2 kJ/mol  ([1,3] hydrogen shift)
- CC#N.CCC(N)Br: barrier 401 ± 3 kJ/mol   ΔE 30 ± 2 kJ/mol


# C=CC/C(=N/OC)C1CC1
- CON1CCCC1=C1CC1: barrier 318 ± 9 kJ/mol   ΔE 37 ± 3 kJ/mol